FC(F)(F)CN=C=S with 6 partners: lowest calculated barriers found (gas phase, no zero-point energy; relative to separate molecules; from a machine-learned potential, ±0.9 kcal/mol)

| partner | products | barrier (kcal/mol) | reaction energy (kcal/mol) |
|---|---|---|---|
| nitrone | CN1CS/C(=N/CC(F)(F)F)O1 | 7.5 | -21.3 |
| trimethylamine | CN(C)CS/C=N/CC(F)(F)F | 36.4 | -8.4 |
| silane | FC(F)(F)CN([SiH3])C=S | 34.5 | -33.2 |
| aniline | N=C1C=CC=CC1C(=S)NCC(F)(F)F | 43.3 | +6.5 |
| 2-methoxybutadiene | COC1=CCC(=S)N(CC(F)(F)F)C1 | 31.8 | -30.6 |
| N,N-dimethylvinylamine | CC(C(=S)/N=C\C(F)(F)F)N(C)C | 32.0 | +0.2 |